Calculated relative energies of isomers, kcal/mol (gas phase, no zero-point energy; best shapes found; machine-learned potential, ±0.8 kcal/mol)

isomer,energy
CC(CCP)C1=COCC1=O,0.0
CC(CCP)/C(C=O)=C/C=O,13.4
C[C@@H](CCP)C1=CO[C@@H]2O[C@H]12,29.4